Lowest calculated barriers found (gas phase, no zero-point energy; products apart; ±0.8 kcal/mol)

Reactions of CC#CCC(N)O

| product | barrier (kcal/mol) | reaction energy (kcal/mol) | kind |
|---|---|---|---|
| CC#CCC=O.N | 43.2 | 13.7 | loss of ammonia |
| C=C=CC.N=CO | 51.7 | 16.0 |  |
| CC#CCC=N.O | 56.6 | 15.0 | loss of water |
| CC#C/C=C/N.O | 61.4 | 13.4 | loss of water |

Reactions of CC(=O)OCC(N)(O)C(N)=O

| product | barrier (kcal/mol) | reaction energy (kcal/mol) | kind |
|---|---|---|---|
| CC(=O)OCC(=O)C(N)=O.N | 36.3 | 12.8 | loss of ammonia |
| C[C@@]1(O)OC[C@@](N)(C(N)=O)O1 | 47.5 | 8.7 |  |
| C[C@@]1(O)N[C@](O)(C(N)=O)CO1 | 48.6 | 8.0 |  |
| CC(=O)OCC(N)(O)C(=N)O | 49.4 | 14.3 | [1,3] hydrogen shift |
| CC(=O)NC(O)(CO)C(N)=O | 54.8 | -2.6 |  |
| CC(=O)OCC(=N)C(N)=O.O | 59.9 | 13.6 | loss of water |
| CC(=O)OC(N)(CO)C(N)=O | 61.2 | 3.7 |  |
| C=C(O)OCC(N)(O)C(N)=O | 76.3 | 27.3 | [1,3] hydrogen shift |
| COC(C)=O.N=C(O)C(N)=O | 103.2 | 14.3 |  |

Reactions of COc1ccc(C(C)(N)O)cc1

| product | barrier (kcal/mol) | reaction energy (kcal/mol) | kind |
|---|---|---|---|
| COc1ccc(C(C)=O)cc1.N | 39.0 | 2.9 | loss of ammonia |
| COc1ccc(C(C)=N)cc1.O | 53.6 | 8.1 | loss of water |
| CC(N)=O.COc1ccccc1 | 72.2 | -2.2 |  |

Reactions of CCC(N)(O)Cc1ccc(F)cc1

| product | barrier (kcal/mol) | reaction energy (kcal/mol) | kind |
|---|---|---|---|
| CCC(=O)Cc1ccc(F)cc1.N | 40.1 | 8.2 | loss of ammonia |
| CCC(=N)Cc1ccc(F)cc1.O | 51.7 | 12.2 | loss of water |
| CC.NC(=O)Cc1ccc(F)cc1 | 81.4 | -1.4 | loss of ethane |